Ring closure (ring of 7), calculated barrier and reaction energy (electronic energies, gas phase; closed-shell steps only; ±3 kJ/mol)

barrier, reaction energy in kJ/mol
C#CCC(Cl)CC[O-] | ClC1C[C-]=COCC1 | 50 | 7
[O-]CCC(Cl)c1ccncc1 | Cl[C@H]1CCO[C@@H]2C=C1C=C[N-]2 | 135 | 130
[O-]CCC(Cl)c1ccc(C(F)(F)F)cc1 | FC(F)(F)C1=C[CH-]C2=C[C@H]1OCC[C@@H]2Cl | 151 | 124
CC(N)([O-])Cc1ccc(Cl)cc1 | CC1(N)C[C-]2C=CC(Cl)(C=C2)O1 | 299 | 270
C=C(C)OCC(CN)SN | C[C-]1C[NH2+]CC(SN)CO1 | 338 | 271